Loss of ketene, calculated barrier (electronic energies, gas phase; closed-shell steps only; machine-learned potential, ±2 kJ/mol)

barrier in kJ/mol
C=C=C(F)SC(=C)O → C=C=O.C=CC(F)=S: 99
C=CC(C)(F)C(=C)O → C/C=C(/C)F.C=C=O: 200
CC=C=C(C(C)=O)C(C)=O → C=C=O.CCC#CC(C)=O: 308
CC=C=C(C(C)=O)C(C)=O → C=C=O.CC=C=CC(C)=O: 351
C=C(O)C(C)CCC → C=C=O.CCCCC: 379
C=CC(C)(F)C(=C)O → C=C=O.C=CC(C)F: 400